Computed reactions, easiest found (gas phase, electronic energies; reactants and products apart)

reaction, barrier, reaction energy (kJ/mol)
C/C=C(\C)CC(C)(O)O -> C/C=C(\C)CC(C)=O.O | 200 ± 2 | 39 ± 2
C/C=C(\C)CC(C)(O)O -> CC(=O)O.CC=C(C)C | 335 ± 2 | -2 ± 2
C/C=C(\C)CC(C)(O)O -> C.C/C=C(\C)CC(=O)O | 343 ± 2 | -6 ± 2
CN(O)CCl.OC1=C[C]SC1 -> OC1=CC(CN(O)CCl)SC1 | 111 ± 3 | -217 ± 3
ClO/C=C1\CCO1 -> O=CC1(Cl)CCO1 | 37 ± 9 | -223 ± 2
ClO/C=C1\CCO1 -> Cl.O=CC1=CCO1 | 39 ± 9 | -120 ± 2